Calculated reaction energies (electronic energies, gas phase; relative to separate molecules; from a machine-learned potential, ±0.02 eV)

reaction, reaction energy (eV)
Cl/C=C\CCl.O=CO -> O=COC(CCl)CCl | -0.72
Cl/C=C\CCl.O=CO -> O=COC(Cl)CCCl | -0.70
Cl/C=C\CCl.O=CO -> OC(O)C(Cl)/C=C/Cl | -0.06
Cl/C=C\CCl.O=CO -> C=C[C@H](Cl)O[C@@H](O)Cl | 0.25
Cl/C=C\CCl.O=CO -> O[C@H]1O[C@H](Cl)[C@@H]1CCl | 0.16
Cl/C=C\CCl.O=CO -> OCOC(Cl)/C=C/Cl | 0.45
Cl/C=C\CCl.O=CO -> O=C[C@H](Cl)[C@@H](O)CCl | -0.25
ClC/C=C\Br.Oc1ccccc1 -> O[C@@]12C=C[C@@H](C=C1)[C@H](Br)[C@@H]2CCl | 0.13
ClC/C=C\Br.Oc1ccccc1 -> OC1=C[C@H]2C=C[C@@H]1[C@H](Br)[C@@H]2CCl | -0.05
ClC/C=C\Br.Oc1ccccc1 -> OC1=C[C@H]([C@@H](Br)/C=C\Cl)CC=C1 | 0.38
ClC/C=C\Br.Oc1ccccc1 -> OC1=CC(/C(Br)=C/CCl)C=CC1 | 0.25
ClC/C=C\Br.Oc1ccccc1 -> OC1(C(Cl)/C=C\Br)C=CCC=C1 | 0.44